Calculated reactions, lowest barriers found (gas phase, electronic energies; reactants and products apart; closed-shell steps only; from a machine-learned potential)

Reactions of CS[C@@H](F)CC[C@H](C)P

| product | barrier (kJ/mol) | reaction energy (kJ/mol) | kind |
|---|---|---|---|
| CS/C=C/CC(C)P.F | 234 ± 3 | 58 ± 3 | loss of hydrogen fluoride |
| CS[C@@H]1CC[C@H](C)P1.F | 269 ± 9 | -36 ± 3 | loss of hydrogen fluoride |
| CC=P.CCC(F)SC | 367 ± 3 | 87 ± 3 |  |
| C.CSC(F)CCC=P | 374 ± 9 | 79 ± 3 | loss of methane |

Reactions of CC#CC(=N)N.CC1CN1F

| product | barrier (kJ/mol) | reaction energy (kJ/mol) | kind |
|---|---|---|---|
| CC(=C=C(N)N)[C@@H]1[C@@H](C)N1F | 214 ± 3 | -55 ± 3 | addition |
| CC(=C=C(N)N)CC1CN1F | 257 ± 4 | -46 ± 3 | addition |